Calculated reaction energies (gas phase, electronic energies; reactants and products apart)

{
  "reactant": "O=C1N=CC(F)=N1",
  "reactions_kcal_mol": [
    {
      "product": "O=C=NC1(F)C=N1",
      "reaction_energy": 23.5,
      "error": 0.5,
      "type": "[1,3] shift of a group"
    },
    {
      "product": "O=C1N=C(F)[C]N1",
      "reaction_energy": 27.7,
      "error": 0.5,
      "type": "[1,2] hydrogen shift"
    },
    {
      "product": "OC1=NC(F)=C=N1",
      "reaction_energy": 65.4,
      "error": 2.1,
      "type": "[1,5] hydrogen shift"
    }
  ]
}


{
  "reactant": "CB(N)C(=N)O.O/C(F)=C/CS",
  "reactions_kcal_mol": [
    {
      "product": "CB(N)C(=N)O.O=C(F)CCS",
      "reaction_energy": -24.6,
      "error": 0.8,
      "type": "hydrogen shift, carried by another molecule"
    }
  ]
}


{
  "reactant": "C[C@H]1O[C@@]2(C)C[C@@]12CCl",
  "reactions_kcal_mol": [
    {
      "product": "C=C1C=C(C)OC1C.Cl",
      "reaction_energy": -19.9,
      "error": 0.6,
      "type": "loss of hydrogen chloride"
    },
    {
      "product": "C=C1C[C@@H](CCl)[C@@H](C)O1",
      "reaction_energy": -29.7,
      "error": 0.6
    },
    {
      "product": "C=C1C[C@@]1(CCl)[C@@H](C)O",
      "reaction_energy": 0.6,
      "error": 0.6
    },
    {
      "product": "CC1=C(CCl)C1.CC=O",
      "reaction_energy": 27.8,
      "error": 0.6,
      "type": "retro-[2+2] cycloaddition"
    }
  ]
}